Calculated start, saddle point and product (gas phase, electronic energies; machine-learned potential, ±2 kJ/mol)

CCC(Cl)COC → CC/C=C/OC.Cl (loss of hydrogen chloride)

Reactant (Å):
C -0.540 -1.866 2.226
C 0.003 -1.428 0.875
C -0.348 0.003 0.512
Cl -2.126 0.183 0.351
C 0.312 0.438 -0.774
O 0.122 1.817 -0.954
C 0.607 2.249 -2.203
H -0.181 -1.211 3.019
H -0.219 -2.880 2.457
H -1.627 -1.842 2.236
H 1.094 -1.503 0.876
H -0.363 -2.089 0.087
H -0.060 0.688 1.309
H -0.108 -0.126 -1.616
H 1.385 0.208 -0.710
H 1.682 2.065 -2.298
H 0.419 3.317 -2.271
H 0.090 1.740 -3.022

Transition state (Å), 235 kJ/mol above it:
C -0.710 -1.801 2.101
C 0.344 -1.300 1.129
C 0.128 0.056 0.597
Cl -2.255 -0.327 -0.484
C 0.633 0.473 -0.642
O 0.755 1.829 -0.846
C 0.500 2.195 -2.199
H -0.849 -1.094 2.918
H -0.403 -2.754 2.527
H -1.658 -1.919 1.584
H 1.314 -1.208 1.642
H 0.507 -1.994 0.303
H -0.378 0.796 1.206
H -0.471 0.077 -0.982
H 1.360 -0.164 -1.145
H 1.194 1.687 -2.872
H 0.653 3.266 -2.264
H -0.525 1.946 -2.474

Product (Å), at 54 kJ/mol:
C -0.522 -1.825 1.908
C 0.724 -1.227 1.259
C 0.498 0.171 0.774
Cl -2.789 0.202 -0.816
C 0.700 0.551 -0.489
O 0.542 1.839 -0.889
C 0.367 1.985 -2.291
H -0.862 -1.204 2.736
H -0.323 -2.824 2.296
H -1.339 -1.898 1.190
H 1.538 -1.227 1.988
H 1.051 -1.854 0.427
H 0.179 0.919 1.492
H -1.611 0.186 -0.295
H 1.017 -0.148 -1.258
H 1.222 1.575 -2.831
H 0.295 3.050 -2.485
H -0.548 1.493 -2.619

Changing bonds at start, saddle and product (Å; atoms numbered as listed): C3–Cl4 1.80, 2.64, 3.65; C5–H14 1.10, 1.22, 2.35; Cl4–H14 2.83, 1.90, 1.29